[R]C(=C)C: calculated barriers for 5 substituents R (gas phase, no zero-point energy; closed-shell steps only; lowest routes found; from a machine-learned potential)

R = chloro: C=C(C)Cl → ClC1CC1

barrier, kcal/mol
C=C(C)C#N → N#CC1CC1: 83.0 ± 2.0
C=C(C)F → FC1CC1: 83.2 ± 2.0
C=C(C)C#CC → CC#CC1CC1: 82.8 ± 2.0
C=C(C)Cl → ClC1CC1: 82.5 ± 2.0
C=C(C)OC(F)(F)F → FC(F)(F)OC1CC1: 83.2 ± 2.1